Easiest reactions found, calculated (gas phase, electronic energies; products apart; from a machine-learned potential, ±0.02 eV)

From C=C=C(C=O)C(C)=N

| product | barrier (eV) | reaction energy (eV) | kind |
|---|---|---|---|
| CC#CC=O.CC#N | 2.04 | 0.45 |  |
| C=C=C=CO.CC#N | 2.04 | 1.15 |  |
| C#C/C(C=O)=C(/C)N | 2.48 | -0.19 | [1,5] hydrogen shift |
| C=C=C(C=O)C(=C)N | 3.03 | 0.21 | [1,3] hydrogen shift |
| CC1=NCC=C1C=O | 4.33 | -1.27 |  |